[1,3] shift of a group, calculated reaction energy and barrier (gas phase, electronic energies; closed-shell steps only; from a machine-learned potential)

(reaction energy, barrier; kcal/mol)
ClC1=NCCC2SN12>>ClC1=NC2CCN1S2  -4.3 ± 0.6  38.3 ± 2.1
COC1=C(N)CSC1O>>CO/C(=C/O)C1(N)CS1  17.8 ± 0.7  52.3 ± 0.6
FC1=NOCN1>>O=NC1(F)CN1  31.2 ± 0.4  66.1 ± 0.4
CCC(C#CNO)(C=O)SC>>CCC(C=O)(SC)C(O)=C=N  -43.3 ± 0.8  48.8 ± 2.2
C=C(C)C(OC)OC>>CO/C=C(/C)COC  6.5 ± 0.3  69.0 ± 0.4
C[S+](C)CS(=O)[O-]>>CSCS(C)(=O)=O  -34.6 ± 0.5  33.1 ± 0.6
N#CSCC#CF>>C=C=C(F)SC#N  -11.6 ± 0.5  47.1 ± 0.5
C=C1C2=C(C)C1NO2>>C=C1C(=O)[C@]2(C)N[C@H]12  -123.1 ± 2.1  1.6 ± 2.1
NCSNN>>NC[NH2+]N[S-]  27.3 ± 0.4  55.2 ± 0.4
O=CSC(=O)CCCl>>O=C(CCCl)OC=S  3.1 ± 0.6  21.9 ± 0.6
CC/N=C(\C)SN(N)CC>>CC/N=C(\C)[NH2+]N([S-])CC  27.1 ± 0.7  48.1 ± 0.7
FC1OC1=S>>O=C1SC1F  -13.5 ± 0.3  22.1 ± 0.4
C=C(Br)SC>>CCC(=S)Br  -7.3 ± 0.3  72.4 ± 2.0
CCc1c[nH]oc1=O>>CCC1(C=N)OC1=O  3.5 ± 0.6  45.7 ± 2.1